Computed reactions, easiest found (gas phase, electronic energies; products apart, ions in contact; closed-shell steps only)

reaction, barrier, reaction energy (kJ/mol)
CC(=O)NCN(C=O)CC(F)(F)F>>C=NC(C)=O.O/C=N/CC(F)(F)F  185 ± 4  184 ± 4
CC(=O)NCN(C=O)CC(F)(F)F>>C=NC(C)=O.O=CNCC(F)(F)F  298 ± 4  137 ± 4
CC(=O)NCN(C=O)CC(F)(F)F>>C=C([O-])[NH2+]CN(C=O)CC(F)(F)F  330 ± 4  179 ± 4
CC(=O)NCN(C=O)CC(F)(F)F>>C.O=C=NCN(C=O)CC(F)(F)F  375 ± 4  89 ± 4
CC(=O)NCN(C=O)CC(F)(F)F>>CC(=O)N1CN(C=O)CC1(F)F.F  395 ± 4  58 ± 4
CC(=O)NCN(C=O)CC(F)(F)F>>CC(=O)NCN=C=O.CC(F)(F)F  418 ± 4  35 ± 4
COC(=O)CN(C=O)CP(C)C>>COC(=O)C/N=C/P(C)C.[CH]O  377 ± 4  414 ± 4
COC(=O)CN(C=O)CP(C)C>>COC(=O)CN1CP(C)OC1C  427 ± 4  3 ± 4
COC(=O)CN(C=O)CP(C)C>>C=O.CP(C)CN(C=O)C[C]O  448 ± 4  364 ± 4
CN(C=O)COC(F)(F)F>>C=NC.O=COC(F)(F)F  187 ± 3  114 ± 3
CN(C=O)COC(F)(F)F>>CO/C=N/COC(F)(F)F  307 ± 3  71 ± 3
CN(C=O)COC(F)(F)F>>C/N=C/OCOC(F)(F)F  315 ± 3  74 ± 3
CN(C=O)COC(F)(F)F>>CNCOC(F)(F)F.[C-]#[O+]  349 ± 3  53 ± 3
CN(C=O)CCO>>CN1CCOC1O  189 ± 2  39 ± 2
CN(C=O)CCO>>CNCCOC=O  231 ± 2  29 ± 2
CN(C=O)CCO>>C=CN(C)C=O.O  273 ± 2  35 ± 2
CN(C=O)CCO>>C/N=C/O.C=CO  282 ± 2  122 ± 2
CN(C=O)CCO>>C/N=C/O.CC=O  294 ± 2  83 ± 2
CN(C=O)CCO>>C/N=C/OCCO  300 ± 2  69 ± 2
CN(C=O)CCO>>C/N=C\O.C=CO  321 ± 2  137 ± 2
CN(C=O)CCO>>C=CO.CNC=O  357 ± 2  74 ± 2
CN(C=O)CCO>>C/N=C\CO.C=O  384 ± 2  193 ± 2
CN(C=O)CCO>>C=O.CN(C)C=O  408 ± 2  88 ± 2
CCN(C=O)Cc1ccc(F)cc1>>C=C.O/C=N/Cc1ccc(F)cc1  273 ± 4  149 ± 4
CCN(C=O)Cc1ccc(F)cc1>>C=C1C=CC(F)=CC1O/C=N/CC  296 ± 4  197 ± 4
CCN(C=O)Cc1ccc(F)cc1>>C/C=N/Cc1ccc(F)cc1.C=O  361 ± 4  166 ± 4
CCN(C=O)Cc1ccc(F)cc1>>C/C=N\Cc1ccc(F)cc1.C=O  370 ± 4  181 ± 4
CSCN(C=O)CCCO>>C=CCO.CSC/N=C/O  283 ± 3  150 ± 3
CSCN(C=O)CCCO>>C=S.CN(C=O)CCCO  293 ± 3  123 ± 3
CSCN(C=O)CCCO>>C=CCO.CSCNC=O  357 ± 3  97 ± 3
CSCN(C=O)CCCO>>CSCNCCC(O)C=O  394 ± 3  70 ± 3
CSCN(C=O)CCCO>>C=O.CCN(C=O)CSC  413 ± 3  88 ± 3
O=CN(CS)CC(F)F>>C=S.O/C=N/CC(F)F  156 ± 3  140 ± 3
O=CN(CS)CC(F)F>>O=C[NH+](C[S-])CC(F)F  204 ± 3  181 ± 3
O=CN(CS)CC(F)F>>O=CSCNCC(F)F  207 ± 3  43 ± 3
O=CN(CS)CC(F)F>>C=S.O/C=N\CC(F)F  262 ± 3  156 ± 3
O=CN(CS)CC(F)F>>F.O=CN(/C=C/F)CS  301 ± 3  91 ± 3
C#CCN(C=O)CC(F)F>>C=C=CO/C=N/CC(F)F  213 ± 3  70 ± 3
C#CCN(C=O)CC(F)F>>C=C=C.O=C/N=C/C(F)F  251 ± 3  116 ± 3
C#CCN(C=O)CC(F)F>>C=C=C.O=C=NCC(F)F  271 ± 3  29 ± 3
C#CCN(C=O)CC(F)F>>C#CCN(C=O)/C=C/F.F  295 ± 3  93 ± 3
C#CCN(C=O)CC(F)F>>C#CCNCC(F)F.[C-]#[O+]  363 ± 3  61 ± 3
CC(=O)NCN(C=O)C[Si](C)(C)C>>C=NC(C)=O.C[Si](C)(C)C/N=C\O  259 ± 4  193 ± 4
CC(=O)NCN(C=O)C[Si](C)(C)C>>C=[NH+]C(C)=O.C[Si](C)(C)C/N=C\[O-]  350 ± 13  343 ± 10
CC(=O)NCN(C=O)C[Si](C)(C)C>>C=O.CC(=O)NC/N=C\[Si](C)(C)C  383 ± 4  192 ± 4
CN(C=O)CC1CO1>>CC(=O)CN(C)C=O  248 ± 9  -117 ± 2
CN(C=O)CC1CO1>>CN(C=O)CCC=O  267 ± 9  -89 ± 2
CN(C=O)CC1CO1>>CN(C=O)/C=C/CO  267 ± 2  -58 ± 2
CN(C=O)CC1CO1>>CN(C=O)/C=C\CO  280 ± 2  -49 ± 2
CN(C=O)CC1CO1>>CN1C[C@H]2O[C@H]2[C@@H]1O  333 ± 3  31 ± 2
CN(C=O)CC1CO1>>C=NC.O=CC1CO1  445 ± 2  160 ± 2
C#CCN(C)C=O>>C=C=CO/C=N/C  211 ± 2  78 ± 2
C#CCN(C)C=O>>C=C=C.C=NC=O  248 ± 2  115 ± 2
C#CCN(C)C=O>>C=C=CO/C=N\C  259 ± 2  88 ± 2
C#CCN(C)C=O>>C=C=C.CN=C=O  270 ± 2  31 ± 2
C#CCN(C)C=O>>CN1C=C=COC1  385 ± 2  161 ± 2
O=CN(CBr)COc1ccccc1>>O=CN(CBr)CC1C=CC=CC1=O  271 ± 4  42 ± 4